Calculated reactions, lowest barriers found (gas phase, no zero-point energy; products apart; closed-shell steps only; from a machine-learned potential)

Start: N=C(CN)NO
1. NC/C(N)=N\O; barrier 48 ± 1 kcal/mol   ΔE = -7 ± 1 kcal/mol
2. CN.N=C=[NH+][O-]; barrier 81 ± 1 kcal/mol   ΔE = 61 ± 1 kcal/mol

Start: O/C=N/C[Si](F)(Br)NO
1. O/C=N/C[Si](O)(F)NBr; barrier 34 ± 1 kcal/mol   ΔE = -27 ± 1 kcal/mol
2. O=CNC[Si](F)(Br)NO; barrier 37 ± 1 kcal/mol   ΔE = -16 ± 1 kcal/mol
3. O/C=N/CN[Si](O)(F)Br; barrier 51 ± 2 kcal/mol   ΔE = -74 ± 1 kcal/mol
4. C=N[C@H](O)[Si@](F)(Br)NO; barrier 74 ± 1 kcal/mol   ΔE = 16 ± 1 kcal/mol

Start: C=CP(C)/C(C)=C1/CCCO1
1. C=CP(C)C(C)C1=[O+][CH-]CC1; barrier 87 ± 1 kcal/mol   ΔE = 49 ± 1 kcal/mol
2. CC1=C2CCC(CCP1C)O2; barrier 97 ± 1 kcal/mol   ΔE = -10 ± 1 kcal/mol